[3+2] cycloaddition, calculated reaction energy (gas phase, no zero-point energy; relative to separate molecules; machine-learned potential, ±0.6 kcal/mol)

(reaction energy; kcal/mol)
C=[O+][O-].N#CCC(=O)O | N#CCC1(O)OCOO1 | -45
C=[O+][O-].CC(=O)O | CC1(O)OCOO1 | -42
C=CCCC(=O)O.O=[O+][O-] | O=C(O)CCC1COOO1 | -58
C#[N+][O-].CC#CCC(=O)O | Cc1cnoc1CC(=O)O | -79
C=[N+](C)[O-].O=C(O)CCC(=O)O | CN1COC(O)(CCC(=O)O)O1 | -7
C=CCC(=O)O.C=[N+](C)[O-] | C=CCC1(O)OCN(C)O1 | -8
C=[N+](C)[O-].O=C(O)CCF | CN1COC(O)(CCF)O1 | -6
C=CCC(=O)O.[N-]=[N+]=N | O=C(O)CC1CN=NN1 | -27
CC#CCC(=O)O.O=[O+][O-] | CC#CCC1(O)OOOO1 | 17
CN=[N+]=[N-].O=C(O)CS | CN1N=NOC1(O)CS | 11
C=[O+][O-].CP(C)CC(=O)O | CP(C)CC1(O)COOO1 | 15
CC(=O)OCC(=O)O.O=[O+][O-] | CC(=O)OCC1(O)OOOO1 | 19
CC(=O)O.CN=[N+]=[N-] | CN1N=NOC1(C)O | 15
N#CCC(=O)O.[N-]=[N+]=N | N#CCC1(O)NN=NO1 | 17
CC(=O)NCC(=O)O.CN=[N+]=[N-] | CC(=O)NCC1(O)ON=NN1C | 11